Calculated reaction path (gas phase, electronic energies; from a machine-learned potential, ±9 kJ/mol)

C=COCP(O)#[N+][O-] → CC1OCP(#[N+][O-])O1

Start (Å)
C 0.934 0.602 2.109
C -0.087 0.182 1.371
O -0.503 0.878 0.271
C -1.413 0.207 -0.573
P -0.597 -0.897 -1.831
O 0.488 -1.697 -0.952
N 0.424 0.508 -2.393
O 1.578 0.416 -2.039
H 1.212 0.045 2.988
H 1.485 1.492 1.848
H -0.654 -0.712 1.598
H -2.113 -0.404 0.002
H -1.982 0.964 -1.114
H 1.266 -1.133 -0.787

Saddle point (Å), 157 kJ/mol above the start
C 1.202 0.074 1.522
C -0.159 0.064 1.223
O -0.656 0.892 0.366
C -1.552 0.297 -0.620
P -0.440 -0.803 -1.692
O 0.416 -1.441 -0.569
N 0.380 0.724 -2.248
O 1.534 0.848 -1.890
H 1.527 -0.480 2.389
H 1.784 0.922 1.192
H -0.796 -0.746 1.568
H -2.294 -0.312 -0.103
H -2.020 1.123 -1.143
H 1.110 -0.715 0.503

Product (Å), -69 kJ/mol from the start
C 1.398 -0.180 1.327
C 0.074 -0.513 0.713
O -0.679 0.656 0.537
C -1.680 0.408 -0.435
P -0.738 -0.541 -1.723
O 0.258 -1.127 -0.584
N 0.072 1.005 -2.282
O 1.230 1.134 -1.967
H 1.242 0.274 2.304
H 1.935 0.511 0.681
H -0.495 -1.239 1.303
H -2.490 -0.205 -0.031
H -2.068 1.357 -0.793
H 1.980 -1.090 1.447

Bond lengths, start to saddle to product (Å; atoms in order): O6–H14 0.98, 1.47, 2.66; C1–H14 3.39, 1.29, 1.09; C2–O6 3.04, 2.41, 1.45


C[C@@H]([Si@H](C)C=S)[C@@](O)(F)Br → Br.C[C@H](C(=O)F)[Si@H](C)C=S (loss of hydrogen bromide)

Start (Å)
C 0.917 0.057 -1.772
C 0.645 0.285 -0.283
Si -1.105 -0.312 0.149
C -2.318 0.934 -0.500
C -1.326 -0.538 2.003
S -2.385 0.329 2.874
C 1.752 -0.262 0.581
O 2.959 0.220 0.193
F 1.532 0.059 1.891
Br 1.783 -2.250 0.560
H 0.131 0.511 -2.374
H 1.866 0.496 -2.070
H 0.942 -1.008 -2.001
H 0.667 1.361 -0.077
H -1.302 -1.629 -0.496
H -2.168 1.102 -1.566
H -3.339 0.586 -0.350
H -2.213 1.884 0.022
H -0.722 -1.283 2.519
H 3.643 -0.162 0.752

Saddle point (Å), 92 kJ/mol above the start
C 0.929 0.868 -1.633
C 0.626 0.673 -0.146
Si -0.884 -0.551 0.028
C -2.308 0.413 -0.691
C -1.242 -0.832 1.842
S -1.398 0.467 2.808
C 1.738 0.169 0.601
O 2.779 -0.321 0.042
F 1.822 0.466 1.856
Br 1.377 -2.467 1.416
H 0.054 1.271 -2.134
H 1.755 1.563 -1.776
H 1.193 -0.077 -2.103
H 0.249 1.562 0.363
H -0.597 -1.734 -0.791
H -2.169 0.627 -1.750
H -3.221 -0.178 -0.591
H -2.459 1.349 -0.152
H -1.377 -1.830 2.246
H 3.095 -1.057 0.623

Product (Å), -24 kJ/mol from the start
C 0.916 1.026 -1.699
C 0.680 0.776 -0.209
Si -0.904 -0.259 0.061
C -2.337 0.625 -0.712
C -1.150 -0.488 1.907
S -2.242 0.376 2.740
C 1.827 0.076 0.411
O 2.665 -0.589 -0.109
F 1.829 0.212 1.757
Br 1.783 -3.495 1.566
H 0.090 1.597 -2.121
H 1.836 1.586 -1.858
H 1.002 0.086 -2.242
H 0.518 1.705 0.341
H -0.662 -1.577 -0.564
H -2.226 0.665 -1.795
H -3.266 0.102 -0.482
H -2.424 1.640 -0.328
H -0.530 -1.204 2.447
H 2.556 -2.480 0.941

Bond lengths, start to saddle to product (Å; atoms in order): C7–Br10 1.99, 2.78, 3.75; O8–H20 0.96, 0.99, 2.17; Br10–H20 2.80, 2.36, 1.42


O=C=C1CC1(F)N=S → C=C1C(=O)SN=C1F ([3,3] sigmatropic shift)

Start (Å)
O -2.366 0.333 -1.695
C -1.307 0.195 -1.252
C -0.050 0.101 -0.894
C 0.750 -0.903 -0.130
C 0.635 0.514 0.350
F 1.724 1.302 0.209
N -0.010 0.824 1.576
S -1.427 0.243 1.896
H 1.707 -1.181 -0.551
H 0.223 -1.653 0.449

Saddle point (Å), 34 kJ/mol above the start
O -2.442 -0.095 -1.347
C -1.428 0.087 -0.806
C -0.043 0.228 -0.917
C 0.758 -0.841 -0.268
C 0.680 0.572 0.350
F 1.837 1.250 0.295
N 0.015 0.733 1.542
S -1.548 0.509 1.495
H 1.766 -1.001 -0.632
H 0.283 -1.669 0.244

Product (Å), -300 kJ/mol from the start
O -2.246 -0.846 -0.344
C -1.397 -0.152 0.145
C 0.068 -0.160 -0.149
C 0.643 -0.977 -1.035
C 0.700 0.849 0.680
F 2.009 1.030 0.600
N 0.004 1.548 1.477
S -1.641 1.111 1.385
H 1.707 -0.946 -1.217
H 0.032 -1.683 -1.581

Bond lengths, start to saddle to product (Å; atoms in order): C4–C5 1.50, 1.54, 2.51; C2–S8 3.15, 2.34, 1.79